Easiest reactions found, calculated (gas phase, electronic energies; reactants and products apart; closed-shell steps only)

Reactant: O=C1NC(Cl)O1.O=C=CCC=O
Product: O=C1CC[C@H](N2C(=O)O[C@H]2Cl)O1
Reaction energy: -2.00 ± 0.04 eV
Barrier: 1.23 ± 0.04 eV

Reactant: CC1(C#CC#N)CO1
Product: CC(C#CC#N)C=O
Reaction energy: -0.88 ± 0.02 eV
Barrier: 2.23 ± 0.09 eV

Reactant: CC1(C#CC#N)CO1
Product: C=C(C#CC#N)CO
Reaction energy: -0.48 ± 0.02 eV
Barrier: 2.67 ± 0.03 eV

Reactant: CC1(C#CC#N)CO1
Product: C[C@]12O[C@H]1C2=C=C=N
Reaction energy: 2.67 ± 0.02 eV
Barrier: 4.65 ± 0.02 eV

Reactant: CN[C@](C)(F)/C(Cl)=N\[C@H](C)Cl
Product: C/N=C(C)/C(Cl)=N\C(C)Cl.F
Reaction energy: 0.41 ± 0.03 eV
Barrier: 1.65 ± 0.03 eV

Reactant: CN[C@](C)(F)/C(Cl)=N\[C@H](C)Cl
Product: C.C/N=C(F)/C(Cl)=N\C(C)Cl
Reaction energy: 0.74 ± 0.03 eV
Barrier: 4.67 ± 0.03 eV

Reactant: N#C[C@]1(CCl)C[C@H]1OCCl
Product: C/C(OCCl)=C(\C#N)CCl
Reaction energy: -0.55 ± 0.03 eV
Barrier: 2.76 ± 0.09 eV

Reactant: N#C[C@]1(CCl)C[C@H]1OCCl
Product: N#C[C@]1(Cl)CC[C@H]1OCCl
Reaction energy: -0.11 ± 0.03 eV
Barrier: 3.08 ± 0.04 eV

Reactant: O=C=CP(O)S.O=CC12CN1N2
Product: O=C=CP(O)S[C@H](O)[C@@]12CN1N2
Reaction energy: -0.68 ± 0.04 eV
Barrier: 1.58 ± 0.04 eV

Reactant: CN(C)C1C[SiH2]1
Product: C[NH+](C)C1C[SiH-]1
Reaction energy: 1.18 ± 0.02 eV
Barrier: 1.91 ± 0.02 eV

Reactant: CCC1=C=CCNC1=C=O
Product: C=CC1=C(CC)C(=N)C1=O
Reaction energy: -2.00 ± 0.03 eV
Barrier: 1.27 ± 0.03 eV

Reactant: CCC1=C=CCNC1=C=O
Product: C/C=C1\C=CCNC1=C=O
Reaction energy: -1.71 ± 0.03 eV
Barrier: 2.07 ± 0.03 eV

Reactant: CCC1=C=CCNC1=C=O
Product: C#CC(CC)C(=C=O)N=C
Reaction energy: -0.36 ± 0.03 eV
Barrier: 2.52 ± 0.03 eV

Reactant: CCC1=C=CCNC1=C=O
Product: CCC1=C(C=O)NCC#C1
Reaction energy: 0.08 ± 0.03 eV
Barrier: 3.57 ± 0.04 eV

Reactant: C=CNC(C)(OC)OC
Product: C=C/N=C(/C)OC.CO
Reaction energy: 0.66 ± 0.03 eV
Barrier: 2.25 ± 0.03 eV

Reactant: C=CNC(C)(OC)OC
Product: C=CNC(=C)OC.CO
Reaction energy: 0.94 ± 0.03 eV
Barrier: 2.43 ± 0.03 eV

Reactant: C=CNC(C)(OC)OC
Product: C=C(OC)OC.CC=N
Reaction energy: 0.96 ± 0.03 eV
Barrier: 2.55 ± 0.03 eV

Reactant: C=CNC(C)(OC)OC
Product: C/C=N/C(C)(OC)OC
Reaction energy: -0.04 ± 0.03 eV
Barrier: 2.98 ± 0.03 eV

Reactant: C=CNC(C)(OC)OC
Product: [CH-]=C[NH2+]C(C)(OC)OC
Reaction energy: 3.18 ± 0.03 eV
Barrier: 3.44 ± 0.03 eV

Reactant: C=CNC(C)(OC)OC
Product: C.C=CN=C(OC)OC
Reaction energy: 0.34 ± 0.03 eV
Barrier: 3.85 ± 0.03 eV

Reactant: C=CNC(C)(OC)OC
Product: CO[C@]1(C)N[C@H](C)CO1
Reaction energy: -0.82 ± 0.03 eV
Barrier: 3.96 ± 0.03 eV

Reactant: C=C(C)CBC(=S)NC
Product: C=C(C)CBN(C)C=S
Reaction energy: -0.93 ± 0.03 eV
Barrier: 3.19 ± 0.03 eV

Reactant: CC(O)C=C=N.N=C(Cl)CS
Product: C[C@H](O)[C@H](C#N)[C@@](N)(Cl)CS
Reaction energy: -1.62 ± 0.03 eV
Barrier: 0.70 ± 0.03 eV

Reactant: CC(O)C=C=N.N=C(Cl)CS
Product: CC(O)CC(=N)N/C(Cl)=C\S
Reaction energy: -1.36 ± 0.03 eV
Barrier: 1.71 ± 0.04 eV

Reactant: C=NC(N)(CC)CN
Product: C=N.CC/C(N)=N/C
Reaction energy: 0.59 ± 0.02 eV
Barrier: 2.26 ± 0.02 eV

Reactant: C=NC(N)(CC)CN
Product: C/N=C(\N)CN.C=C
Reaction energy: 0.71 ± 0.02 eV
Barrier: 2.49 ± 0.03 eV

Reactant: C=NC(N)(CC)CN
Product: C=N.CCC(=N)CN
Reaction energy: 0.82 ± 0.02 eV
Barrier: 2.68 ± 0.02 eV

Reactant: C=NC(N)(CC)CN
Product: C=N/C(=C\N)CC.N
Reaction energy: 0.67 ± 0.02 eV
Barrier: 3.46 ± 0.02 eV

Reactant: C=NC(N)(CC)CN
Product: C=N/C(=C/C)CN.N
Reaction energy: 0.82 ± 0.02 eV
Barrier: 3.48 ± 0.02 eV

Reactant: C=NC(N)(CC)CN
Product: C=NC(=N)CN.CC
Reaction energy: 0.70 ± 0.02 eV
Barrier: 4.56 ± 0.03 eV

Reactant: CNC1=NN[C@H](C)C[C@@H]1C
Product: CNC1=N[NH2+][C@H](C)[CH-][C@@H]1C
Reaction energy: 2.82 ± 0.03 eV
Barrier: 3.03 ± 0.03 eV

Reactant: CNC1=NN[C@H](C)C[C@@H]1C
Product: C=CC[C@H](C)[C@H](N=N)NC
Reaction energy: 1.36 ± 0.03 eV
Barrier: 3.29 ± 0.03 eV

Reactant: CNC1=NN[C@H](C)C[C@@H]1C
Product: C/C=C/[C@H](C)[C@H](N=N)NC
Reaction energy: 1.33 ± 0.03 eV
Barrier: 3.94 ± 0.03 eV